Easiest reactions found, calculated (gas phase, no zero-point energy; relative to separate molecules; closed-shell steps only; machine-learned potential, ±0.6 kcal/mol)

Reactant: CC(C)(C)CC#N.O
Product: CC(C)(C)CC(=N)O
Barrier: 56.6 kcal/mol
Reaction energy: -6.7 kcal/mol

Reactant: CC(C)(C)CC#N.O
Product: CC(C)(C)C/C=N/O
Barrier: 94.2 kcal/mol
Reaction energy: 33.9 kcal/mol

Reactant: C=CCC#N.O
Product: C=CCC(=N)O
Barrier: 56.2 kcal/mol
Reaction energy: -9.5 kcal/mol

Reactant: C=CCC#N.O
Product: CC(O)CC#N
Barrier: 57.1 kcal/mol
Reaction energy: -16.7 kcal/mol

Reactant: C=CCC#N.O
Product: N#CCCCO
Barrier: 58.9 kcal/mol
Reaction energy: -13.7 kcal/mol

Reactant: N#CCc1ccccc1.O
Product: N=C(O)Cc1ccccc1
Barrier: 55.0 kcal/mol
Reaction energy: -10.6 kcal/mol

Reactant: N#CCc1ccccc1.O
Product: N#CCC1=CCC(O)C=C1
Barrier: 72.2 kcal/mol
Reaction energy: 21.1 kcal/mol

Reactant: N#CCc1ccccc1.O
Product: N#CCC1(O)C=CC=CC1
Barrier: 72.8 kcal/mol
Reaction energy: 18.8 kcal/mol

Reactant: N#CCc1ccccc1.O
Product: N#CCC1=CC(O)CC=C1
Barrier: 73.0 kcal/mol
Reaction energy: 20.9 kcal/mol

Reactant: N#CCc1ccccc1.O
Product: N#CC[C@@H]1C=CC=C[C@H]1O
Barrier: 74.8 kcal/mol
Reaction energy: 21.6 kcal/mol